Calculated barriers (gas phase, no zero-point energy; closed-shell steps only; machine-learned potential)

reactant: CC(C)CC(N)([SiH3])C#N
product: CC(C)CC(N)[SiH2]C#N
barrier: 177 ± 3 kJ/mol

reactant: CC(C)CC(N)([SiH3])C#N
product: CC(C)CC([NH3+])([SiH2-])C#N
barrier: 230 ± 3 kJ/mol

reactant: CC(C)CC(N)([SiH3])C#N
product: CC(C)CC(=[NH2+])C(=N)[SiH2-]
barrier: 315 ± 3 kJ/mol

reactant: CC(C)CC(N)([SiH3])C#N
product: C[C@@H]1C[SiH2][C@](N)(C#N)C1.[H][H]
barrier: 332 ± 3 kJ/mol

reactant: CC(C)CC(N)([SiH3])C#N
product: C[C@@H]1CC(=N)[C@](N)([SiH3])C1
barrier: 399 ± 3 kJ/mol

reactant: CC(C)CC(N)([SiH3])C#N
product: CC(C)CC1([SiH3])NC1=N
barrier: 406 ± 3 kJ/mol

* * *

reactant: COC(N)(C#N)CCF
product: CO.N#CC(=N)CCF
barrier: 241 ± 3 kJ/mol

reactant: COC(N)(C#N)CCF
product: C=CC(N)(C#N)OC.F
barrier: 271 ± 3 kJ/mol

reactant: COC(N)(C#N)CCF
product: C=CF.COC(N)=C=N
barrier: 325 ± 3 kJ/mol

* * *

reactant: C=CC(N)(C#N)Cc1ccco1
product: C=C.N#CC(=N)Cc1ccco1
barrier: 333 ± 9 kJ/mol

* * *

reactant: CC(=O)CC(N)(C#N)C(F)F
product: C=C(C)O.N#CC(=N)C(F)F
barrier: 208 ± 3 kJ/mol

reactant: CC(=O)CC(N)(C#N)C(F)F
product: C[C@@]1(O)C[C@@](C#N)(C(F)F)N1
barrier: 237 ± 3 kJ/mol

reactant: CC(=O)CC(N)(C#N)C(F)F
product: C=C(O)CC(N)(C#N)C(F)F
barrier: 294 ± 3 kJ/mol